Computed reactions and their energies (gas phase, electronic energies; reactants and products apart; from a machine-learned potential)

From CC/C(Br)=C(/C)CCO
1. C=C(C)C(Br)CC.C=O; energy change 18.5 ± 0.6 kcal/mol  (loss of formaldehyde)
2. Br.CC=C=C(C)CCO; energy change 30.5 ± 0.7 kcal/mol  (loss of hydrogen bromide)
3. C=C/C(C)=C(/Br)CC.O; energy change 9.5 ± 0.6 kcal/mol  (loss of water)
4. CC[C@@H](Br)[C@@]1(C)CCO1; energy change 6.2 ± 0.6 kcal/mol
5. CC[C@@]1(Br)OCC[C@H]1C; energy change -15.4 ± 0.7 kcal/mol

From C=C1/C(=C/Cl)C[C@@H](Br)[C@H]1C
1. C[C@H]1C2=C(C[C@H]1Br)[C@H](Cl)C2; energy change 20.3 ± 0.7 kcal/mol  (ring closure (ring of 4))
2. C[C@]12C[C@H]1/C(=C/Cl)C[C@H]2Br; energy change 4.5 ± 0.7 kcal/mol
3. C[C@@H]1[C@H](Br)[C@@H]2/C(=C\Cl)[C@]12C; energy change 37.5 ± 0.7 kcal/mol

From C=C=C(OC)C(C)C(C)C
1. C=O.CC#CC(C)C(C)C; energy change 8.9 ± 0.4 kcal/mol  (loss of formaldehyde)
2. C=C=C=C(C)C(C)C.CO; energy change 23.5 ± 0.4 kcal/mol  (loss of methanol)

From O=C(O)C(=O)CO
1. O=C1OC1(O)CO; energy change 27.5 ± 0.3 kcal/mol
2. O=C1COC1(O)O; energy change 23.6 ± 0.3 kcal/mol
3. O.O=C1COC1=O; energy change 24.3 ± 0.3 kcal/mol  (loss of water)
4. O=C(O)C1(O)CO1; energy change 15.3 ± 0.3 kcal/mol
5. C=O.O=C=C(O)O; energy change 65.2 ± 0.3 kcal/mol  (loss of formaldehyde)
6. O=C(O)/C(O)=C\O; energy change -1.7 ± 0.3 kcal/mol  ([1,3] hydrogen shift)

From C#CCCNP.C=C1CC1CC
1. CC[C@@H]1C[C@]1(C)C=C=CCNP; energy change -38.7 ± 0.8 kcal/mol  (addition)
2. CC[C@@H]1C[C@H]1CC=C=CCNP; energy change -35.7 ± 0.8 kcal/mol  (addition)

From O=C(F)C#CC12CC1=N2
1. [C-]#[N+]C(=C)C#CC(=O)F; energy change -49.0 ± 0.6 kcal/mol
2. C=C=[N+]=C=C=C=C([O-])F; energy change -11.4 ± 0.7 kcal/mol